Isomers by computed energy, kcal/mol (gas phase, electronic energies; best shapes found; from a machine-learned potential, ±0.6 kcal/mol)

CC(C)CO[SiH](C)F  0
CC(C)COC[SiH2]F  54
CCC(C)O[SiH2]CF  66
CC(C)CO[SiH2]CF  68